Calculated reactions, lowest barriers found (gas phase, no zero-point energy; reactants and products apart; closed-shell steps only)

# C=C1CN(N)C1O
1. C=C1CN=C1O.N; activation energy 67.7 ± 0.5 kcal/mol; energy change -16.1 ± 0.5 kcal/mol

# COC(O)(O)C=O
1. COC(=O)C(O)O; activation energy 33.9 ± 0.3 kcal/mol; energy change -12.7 ± 0.3 kcal/mol
2. COC(O)C(=O)O; activation energy 33.9 ± 0.3 kcal/mol; energy change -12.3 ± 0.3 kcal/mol
3. COC(=O)C=O.O; activation energy 41.0 ± 0.3 kcal/mol; energy change +2.0 ± 0.3 kcal/mol
4. CO[C@@]1(O)O[C@H]1O; activation energy 47.1 ± 0.3 kcal/mol; energy change +17.9 ± 0.3 kcal/mol

# C#CC1C=C1.CCC(C)=N
1. C#CC1=C[C@@H]1[C@@](C)(N)CC; activation energy 35.0 ± 0.7 kcal/mol; energy change -20.9 ± 0.7 kcal/mol
2. C=C(CC)NC(=C)C1C=C1; activation energy 38.5 ± 0.7 kcal/mol; energy change -30.0 ± 0.7 kcal/mol
3. C=C(N/C(C)=C\C)C1C=C1; activation energy 39.1 ± 0.7 kcal/mol; energy change -32.0 ± 0.7 kcal/mol

# C=CC(=O)C(C)(C#N)CC
1. CCC(C)=C=NCC=C=O; activation energy 54.8 ± 0.7 kcal/mol; energy change +35.2 ± 0.7 kcal/mol
2. C=C(C#N)CC.CC=C=O; activation energy 66.2 ± 0.7 kcal/mol; energy change +26.8 ± 0.7 kcal/mol
3. C=C.C=CC(=O)C(C)=C=N; activation energy 69.2 ± 0.7 kcal/mol; energy change +45.8 ± 0.7 kcal/mol
4. C=C=C(O)C(C)(C#N)CC; activation energy 75.1 ± 0.7 kcal/mol; energy change +25.7 ± 0.7 kcal/mol
5. C=C=C=O.CCC(C)=C=N; activation energy 84.8 ± 0.7 kcal/mol; energy change +70.4 ± 0.7 kcal/mol

# C=CO[C@@H]1CC[C@@H](Cl)O1
1. CC=O.ClC1CC=CO1; activation energy 52.8 ± 0.6 kcal/mol; energy change +13.2 ± 0.6 kcal/mol
2. C=COC(O)C/C=C/Cl; activation energy 87.4 ± 0.7 kcal/mol; energy change +15.7 ± 0.6 kcal/mol
3. C[C@@H]1O[C@@H]2C[C@H]1[C@@H](Cl)O2; activation energy 91.3 ± 0.7 kcal/mol; energy change -11.8 ± 0.6 kcal/mol

# C/C(CCl)=N/P.C=C1CN2SC12
1. C[C@@](CCl)(C[C@@H]1CN2S[C@H]12)N=P; activation energy 27.6 ± 0.8 kcal/mol; energy change -20.8 ± 0.8 kcal/mol
2. C/C(CCl)=N/PC[C@@H]1CN2S[C@@H]12; activation energy 36.1 ± 0.8 kcal/mol; energy change -30.1 ± 0.8 kcal/mol

# CC(C=O)(CO)OCBr
1. C[C@@]1(OCBr)CO[C@@H]1O; activation energy 52.0 ± 0.7 kcal/mol; energy change +10.9 ± 0.6 kcal/mol
2. C/C(=C\O)CO.O=CBr; activation energy 53.9 ± 0.7 kcal/mol; energy change +10.9 ± 0.6 kcal/mol
3. C=C(C=O)CO.OCBr; activation energy 67.0 ± 0.7 kcal/mol; energy change +14.2 ± 0.6 kcal/mol
4. C=O.CC(C=O)OCBr; activation energy 99.8 ± 0.6 kcal/mol; energy change +21.6 ± 0.6 kcal/mol

# C[C@@H](Cl)[C@](C)(CN)NO
1. C=CC(C)(CN)NO.Cl; activation energy 59.6 ± 0.6 kcal/mol; energy change +22.7 ± 0.6 kcal/mol
2. C/C(Cl)=C(\C)CN.NO; activation energy 70.7 ± 0.6 kcal/mol; energy change +23.7 ± 0.6 kcal/mol
3. C/C(=C/N)C(C)Cl.NO; activation energy 79.5 ± 0.6 kcal/mol; energy change +19.2 ± 0.6 kcal/mol
4. CN[C@](O)(CN)[C@@H](C)Cl; activation energy 80.1 ± 0.7 kcal/mol; energy change -28.3 ± 0.6 kcal/mol
5. C.CC(Cl)/C(CN)=N/O; activation energy 85.6 ± 2.1 kcal/mol; energy change +8.9 ± 0.6 kcal/mol
6. C/C(CN)=N\O.CCCl; activation energy 99.3 ± 0.6 kcal/mol; energy change +11.1 ± 0.6 kcal/mol